Calculated relative energies of isomers, kJ/mol (electronic energies, gas phase; best shapes found; ±3 kJ/mol)

| isomer | energy |
|---|---|
| CCC(=N)OC/C=N\O | 0 |
| C/C=C(/N)OC/C=N\O | 61 |
| CCC(=N)OC[C]NO | 164 |